Computed reactions, easiest found (electronic energies, gas phase; reactants and products apart; closed-shell steps only; machine-learned potential)

**C=C/C=C/OC.C=NCc1ccco1**
* C=NCC1=C[C@H]2CC=C[C@H](OC)[C@H]2O1, Ea = 31.3 ± 1.0 kcal/mol; ΔE -21.8 ± 1.0 kcal/mol

---

**C/N=C/O.C=CC(=C)C**
* C=CC(C)CN(C)C=O, Ea = 33.7 ± 0.6 kcal/mol; ΔE -26.9 ± 0.6 kcal/mol
* C=NC(O)CCC(=C)C, Ea = 38.6 ± 0.6 kcal/mol; ΔE -10.7 ± 0.6 kcal/mol
* C=CC(=C)CN(C)CO, Ea = 49.3 ± 0.7 kcal/mol; ΔE -1.5 ± 0.6 kcal/mol

---

**FCC1C=COC=C1**
* C=C1C=COC=C1.F, Ea = 61.1 ± 0.6 kcal/mol; ΔE 1.9 ± 0.6 kcal/mol
* C#C.O=C/C=C\CF, Ea = 75.1 ± 0.6 kcal/mol; ΔE 48.2 ± 0.6 kcal/mol
* FCC1=C[C@H]2O[C@H]2C1, Ea = 77.7 ± 0.6 kcal/mol; ΔE 11.7 ± 0.6 kcal/mol
* C#CC(CF)CC=O, Ea = 99.8 ± 2.1 kcal/mol; ΔE 21.5 ± 0.6 kcal/mol
* C=C/C(=C\C=O)CF, Ea = 104.7 ± 0.6 kcal/mol; ΔE 5.8 ± 0.6 kcal/mol

---

**O=C=C=N[C@]12SO[C@H]1S2**
* O=C=C1N=C(SC=O)S1, Ea = 13.1 ± 0.7 kcal/mol; ΔE -56.2 ± 0.7 kcal/mol
* O=C=C=NC(=S)SC=O, Ea = 20.6 ± 0.6 kcal/mol; ΔE -38.2 ± 0.6 kcal/mol
* N#CC(=O)C1OSC1=S, Ea = 25.7 ± 0.6 kcal/mol; ΔE -52.9 ± 0.7 kcal/mol

---

**C#[N+][O-].C/N=C/CN**
* CN1C=NOC1CN, Ea = 12.0 ± 0.6 kcal/mol; ΔE -43.0 ± 0.6 kcal/mol
* C=NC(CN)[N+](=C)[O-], Ea = 38.7 ± 0.6 kcal/mol; ΔE -19.5 ± 0.6 kcal/mol

---

**COP(=O)(CCCCC#N)OC**
* COP1(O)(OC)CCCC=C=N1, Ea = 66.2 ± 0.8 kcal/mol; ΔE 64.4 ± 0.8 kcal/mol
* COP1(O)(OC)CCC1CC#N, Ea = 71.4 ± 0.9 kcal/mol; ΔE 46.3 ± 0.8 kcal/mol
* COP1(O)(OC)CC1CCC#N, Ea = 73.5 ± 0.8 kcal/mol; ΔE 59.6 ± 0.8 kcal/mol
* C=O.CO[PH](=O)CCCCC#N, Ea = 98.4 ± 0.8 kcal/mol; ΔE 46.6 ± 0.8 kcal/mol
* C=CC#N.CCP(=O)(OC)OC, Ea = 99.5 ± 2.2 kcal/mol; ΔE 25.2 ± 0.8 kcal/mol

---

**C/N=C/C=O.Nc1ccccc1**
* C/N=C/[C@H](O)[C@@H]1C=CC=CC1=N, Ea = 26.8 ± 0.8 kcal/mol; ΔE 8.4 ± 0.8 kcal/mol
* C/N=C/[C@H]1O[C@@]2(N)C=C[C@@H]1C=C2, Ea = 30.5 ± 0.8 kcal/mol; ΔE 18.8 ± 0.8 kcal/mol
* C/N=C/COC1C=CC=CC1=N, Ea = 61.2 ± 0.8 kcal/mol; ΔE 25.7 ± 0.8 kcal/mol

---

**C/N=C/C(N)=O.C=[N+](C)[O-]**
* C/N=C/C(=O)NCN(C)O, Ea = 20.1 ± 0.7 kcal/mol; ΔE -19.1 ± 0.7 kcal/mol
* C/N=C/C(=N)OC.C=NO, Ea = 73.0 ± 0.7 kcal/mol; ΔE 12.2 ± 0.7 kcal/mol
* C/N=C/C(=[NH2+])O[O-].C=NC, Ea = 74.5 ± 0.8 kcal/mol; ΔE 56.5 ± 0.7 kcal/mol

---

**C/N=C\c1ccco1.O**
* CNC(O)c1ccco1, Ea = 40.1 ± 0.7 kcal/mol; ΔE -9.2 ± 0.6 kcal/mol
* C/N=C\C1(O)CC=CO1, Ea = 63.7 ± 0.6 kcal/mol; ΔE 3.2 ± 0.6 kcal/mol
* C/N=C\C1=CC(O)CO1, Ea = 64.9 ± 0.6 kcal/mol; ΔE 6.7 ± 0.6 kcal/mol
* C/N=C\[C@H]1OC=C[C@@H]1O, Ea = 67.8 ± 0.6 kcal/mol; ΔE 8.8 ± 0.6 kcal/mol

---

**ClCC/N=C/c1ccco1**
* C=C/N=C/c1ccco1.Cl, Ea = 63.1 ± 0.7 kcal/mol; ΔE 14.9 ± 0.7 kcal/mol
* ClC/C=N/C=C1\CC=CO1, Ea = 79.9 ± 0.7 kcal/mol; ΔE 15.3 ± 0.7 kcal/mol
* O=CC=C=C/C=N/CCCl, Ea = 92.8 ± 0.7 kcal/mol; ΔE 29.5 ± 0.7 kcal/mol

---

**C[C@H]1C[C@]12C=CCC2=O**
* C=CCC1=CCCC1=O, Ea = 58.3 ± 0.4 kcal/mol; ΔE -6.9 ± 0.4 kcal/mol
* CC(C)C1=CC=CC1=O, Ea = 67.3 ± 0.4 kcal/mol; ΔE -2.9 ± 0.4 kcal/mol

---

**CC#C/C=N/C.c1ccncc1**
* C/N=C/C1=C(C)[C@H]2C=C[C@@H]1N=C2, Ea = 34.4 ± 0.9 kcal/mol; ΔE -15.2 ± 0.8 kcal/mol
* C=C=C(/C=N/C)C1C=CC=CN1, Ea = 39.0 ± 0.8 kcal/mol; ΔE 5.8 ± 0.8 kcal/mol
* CC#C[C@H]1[C@@H]2C=C[C@@H](C=N2)N1C, Ea = 39.4 ± 0.9 kcal/mol; ΔE 12.1 ± 0.9 kcal/mol
* CC1=C=CN(C)[C@H]2C=NC=C[C@@H]12, Ea = 47.1 ± 0.8 kcal/mol; ΔE 23.5 ± 0.8 kcal/mol
* CN=C=C=C(C)C1C=CC=CN1, Ea = 49.8 ± 0.8 kcal/mol; ΔE 13.9 ± 0.8 kcal/mol
* C=N[C@H](C#CC)[C@H]1C=CC=NC1, Ea = 50.7 ± 0.8 kcal/mol; ΔE 12.0 ± 0.8 kcal/mol